Calculated relative energies of isomers, kcal/mol (gas phase, electronic energies; best shapes found; machine-learned potential, ±0.6 kcal/mol)

C=NON1N[C@@H]1[C@H](O)Br < C=NO[C@H](Br)[C@H]1NN1O < CN1O[C@H](Br)[C@H]2NN2O1
0.0, 1.9, 26.8

C=NC1=CNC(N)C1 < C/N=C(C=N)\C=C\N < C=N/C(C=N)=C\CN < CNC1(/C=C/N)C=N1
0.0, 4.2, 15.4, 35.8

CSC1=CC=CC1 < CSC1=CCC=C1 < C=C1C=C(SC)C1 < C=C1C=CC1SC < CSC1=C[C@H]2C[C@@H]12
0.0, 0.2, 24.9, 31.4, 44.8

CC1=CSCN(C)C1C < C=C(C)C(C)N(C)C=S < CN1CSC[C@]2(C)C[C@H]12 < C/C(C=S)=C(\C)N(C)C < C[C@H]1N(C)C[C@@]1(C)C=S
0.0, 2.1, 13.4, 15.2, 22.0

CC[C@@H](N)C1=C[C@@H](C)CB1 < BC[C@H](C)C#C[C@H](N)CC < BC[C@H](C)/C=C1/N[C@@H]1CC
0.0, 43.8, 51.4

C[C@@](F)(CC=O)[C@H](N)O < C[C@](F)(CC=O)[C@H](N)O < N[C@H](O)[C@@]1(F)C[C@@H](O)C1
0.0, 0.5, 11.4